Isomers, calculated energies in kcal/mol (gas phase, electronic energies; best shapes found)

CS(=O)CC(=O)OC(=O)CC(=O)O < CS(=O)CC(=O)O/C(O)=C/C(=O)O < C[S+](O)/C=C(\[O-])OC(=O)CC(=O)O < [CH2-][S+](O)CC(=O)OC(=O)CC(=O)O
0.0, 6.7 ± 0.9, 14.2 ± 0.9, 32.4 ± 0.9

CSC(=O)C(C)(O)S < COC(=S)C(C)(O)S < CO[C@]1(S)S[C@]1(C)O < CO[C@]1(S)O[C@@]1(C)S
0.0, 12.3 ± 0.6, 24.5 ± 0.6, 37.1 ± 0.6

C[C@H]1OC(=O)[C@H](C)O1 < C=COC(=O)C(C)O < C=CO/C(O)=C(/C)O < C=CO[C@]1(O)O[C@H]1C
0.0, 15.9 ± 0.3, 41.0 ± 0.3, 47.2 ± 0.3

CC(=O)OC(=O)CP(C)C < C=C(OC(C)=O)OP(C)C < CC(=O)O/C(O)=C/P(C)C < C=C(O)OC(=O)CP(C)C
0.0, 11.5 ± 0.7, 17.6 ± 0.7, 18.4 ± 0.7

CC/C(C)=C(/N)C=O < CC1(C)COCC1=N < CC1(C)COC=C1N < CC1(C)CC1(N)C=O < CC(C)COC=C=N < CC1(C)[C@H]2OC[C@]21N < CC1(C)CO[C]C1N
0.0, 3.8 ± 0.6, 7.2 ± 0.6, 11.2 ± 0.6, 36.3 ± 0.6, 41.0 ± 0.6, 48.0 ± 0.6

O=CC(=O)/C(S)=C/Cl < O=C1/C(=C/Cl)SC1O < O=CC(=O)C(=S)CCl
0.0, 1.3 ± 0.6, 6.2 ± 0.6